Lowest calculated barriers found (gas phase, no zero-point energy; relative to separate molecules; closed-shell steps only)

{"reactant": "CCC(C)(C)O[C@H]1C[C@H]1C", "reactions_kcal_mol": [{"product": "CCC(C)(C)OC=C(C)C", "barrier": 68.8, "reaction_energy": -12.3, "error": 0.5}]}
{"reactant": "C=C1C=CN1.N=C=NCC=N", "reactions_kcal_mol": [{"product": "C=C1N=C[C@H]1[C@@H](N)CN=C=N", "barrier": 23.3, "reaction_energy": -30.4, "error": 0.8, "type": "addition"}, {"product": "N=CC/N=C1\\CC2=CC(N2)N1", "barrier": 45.9, "reaction_energy": 11.2, "error": 0.8, "type": "[4+2] cycloaddition"}]}
{"reactant": "C=C(C)C1=C(O)CCC(S)=C1", "reactions_kcal_mol": [{"product": "CC(C)=C1C=C(S)CCC1=O", "barrier": 21.0, "reaction_energy": -9.7, "error": 0.8, "type": "[1,5] hydrogen shift"}, {"product": "C[C@H]1C[C@@]12C=C(S)CCC2=O", "barrier": 58.2, "reaction_energy": -1.7, "error": 2.2}, {"product": "C=C(C)C1=CC(S)CCC1=O", "barrier": 72.0, "reaction_energy": -5.9, "error": 0.8, "type": "[1,5] hydrogen shift"}, {"product": "C=C(C)C(=C=O)/C=C(/S)CC", "barrier": 89.7, "reaction_energy": 16.6, "error": 0.8}]}
{"reactant": "CCC(=O)/N=C\\C(C)S", "reactions_kcal_mol": [{"product": "CC/C(O)=N/[C@H]1S[C@@H]1C", "barrier": 14.3, "reaction_energy": 0.7, "error": 0.6}]}